Calculated barriers (electronic energies, gas phase; relative to separate molecules; machine-learned potential, ±1 kcal/mol)

CC#CB(C)C.O=C(F)N1ON1Cl
  CC#CN(B(C)C)C(=O)F.O=NCl   barrier 20 kcal/mol